Lowest calculated barriers found (gas phase, electronic energies; reactants and products apart; closed-shell steps only; from a machine-learned potential)

Reactant: C=CC(S)C(C)=O
Product: C=C[C@H]1S[C@@]1(C)O
Reaction energy: 6.5 ± 0.5 kcal/mol
Barrier: 33.8 ± 0.5 kcal/mol

Reactant: C=CC(S)C(C)=O
Product: CC1(S)C=CCO1
Reaction energy: 1.5 ± 0.5 kcal/mol
Barrier: 56.2 ± 0.6 kcal/mol

Reactant: C=CC(S)C(C)=O
Product: C=C.CC(=O)C=S
Reaction energy: 25.7 ± 0.5 kcal/mol
Barrier: 56.4 ± 2.1 kcal/mol

Reactant: C=CC(S)C(C)=O
Product: CC(=O)[C@H]1S[C@H]1C
Reaction energy: -5.2 ± 0.5 kcal/mol
Barrier: 56.8 ± 0.5 kcal/mol

Reactant: C=CC(S)C(C)=O
Product: C.C=CC1SC1=O
Reaction energy: 21.2 ± 0.5 kcal/mol
Barrier: 68.5 ± 0.5 kcal/mol

Reactant: C=CC(S)C(C)=O
Product: C/C=C\S.C=C=O
Reaction energy: 24.8 ± 0.5 kcal/mol
Barrier: 70.3 ± 0.5 kcal/mol

Reactant: C=CC(S)C(C)=O
Product: C=CC(S)C(=C)O
Reaction energy: 11.9 ± 0.5 kcal/mol
Barrier: 72.8 ± 0.5 kcal/mol


Reactant: C=C(S/N=C/C)/C(C)=C\C
Product: C/C=C(/C)C(C)=S.CC#N
Reaction energy: -7.8 ± 0.7 kcal/mol
Barrier: 36.9 ± 0.7 kcal/mol


Reactant: C=C(N)N1CP1.NCNO
Product: C/C(N)=[N+]1\C[P-]1.NCNO
Reaction energy: 9.9 ± 0.7 kcal/mol
Barrier: 33.9 ± 0.7 kcal/mol

Reactant: C=C(N)N1CP1.NCNO
Product: CC(N)(NCNO)N1CP1
Reaction energy: -18.3 ± 0.7 kcal/mol
Barrier: 55.2 ± 0.7 kcal/mol

Reactant: C=C(N)N1CP1.NCNO
Product: NC(CNCNO)N1CP1
Reaction energy: -9.3 ± 0.7 kcal/mol
Barrier: 96.3 ± 0.8 kcal/mol


Reactant: CCC(C)(C)C(C)NO
Product: CCC(C)(C)C(C)[NH2+][O-]
Reaction energy: 18.7 ± 0.6 kcal/mol
Barrier: 47.3 ± 0.6 kcal/mol

Reactant: CCC(C)(C)C(C)NO
Product: CCC(C)(C)C(C)=N.O
Reaction energy: -28.8 ± 0.6 kcal/mol
Barrier: 60.1 ± 0.6 kcal/mol

Reactant: CCC(C)(C)C(C)NO
Product: C/C=N/O.CCC(C)C
Reaction energy: 8.0 ± 0.6 kcal/mol
Barrier: 97.0 ± 0.6 kcal/mol


Reactant: C#C/C=C1\CCC(=O)C1(C)C
Product: C=C=CC1=CCC(=O)C1(C)C
Reaction energy: -2.9 ± 0.4 kcal/mol
Barrier: 47.9 ± 0.4 kcal/mol

Reactant: C#C/C=C1\CCC(=O)C1(C)C
Product: C#C/C=C1\CC=C(O)C1(C)C
Reaction energy: 10.2 ± 0.4 kcal/mol
Barrier: 75.3 ± 0.5 kcal/mol


Reactant: C/N=C/C(C)C=N
Product: C#N.C/C=C\NC
Reaction energy: 13.6 ± 0.5 kcal/mol
Barrier: 36.5 ± 0.5 kcal/mol

Reactant: C/N=C/C(C)C=N
Product: CN/C=C(/C)C=N
Reaction energy: -6.0 ± 0.5 kcal/mol
Barrier: 63.0 ± 0.5 kcal/mol

Reactant: C/N=C/C(C)C=N
Product: CC/C=N/C.[C-]#[NH+]
Reaction energy: 24.2 ± 0.5 kcal/mol
Barrier: 80.7 ± 0.5 kcal/mol